Isomers, calculated energies in kcal/mol (electronic energies, gas phase; best shapes found; ±0.5 kcal/mol)

isomer,energy
[C-]#[N+]/C(F)=C/C,0.0
CC=C=N[C]F,41.1
C[C@H]1C2=N[C@@]21F,42.0

isomer,energy
CC[C@]1(C)S[C@H]1C#N,0.0
C=C(CC)C(S)C#N,7.3
C=C(CC)C1(S)C=N1,46.0

isomer,energy
CSN1CC(=O)CC1(C)Br,0.0
CS/N=C/C(O)=C(\C)CBr,14.0
C=C(C)N(CC(=O)Br)SC,16.8
CSNCC(=O)/C(C)=C/Br,21.2
CSN1CC(=O)C1(C)CBr,24.6

isomer,energy
CCCC(=N)CBr,0.0
C/C=C/C(N)CBr,5.2
NC(CBr)C1CC1,13.6
[NH3+]C([CH-]Br)C1CC1,73.3
[NH3+]C(CBr)[C-]1CC1,83.4